Easiest reactions found, calculated (gas phase, no zero-point energy; reactants and products apart; closed-shell steps only; machine-learned potential)

reaction, reaction energy, barrier (kcal/mol)
CB(C)C(C)(Cl)OCN >> C.C=[B-](Cl)/C(C)=[O+]\CN  21.4 ± 0.7  71.4 ± 0.6
CB(C)C(C)(Cl)OCN >> C=C(Cl)[B-](C)(C)[OH+]CN  7.2 ± 0.6  77.5 ± 0.6
C=NNC(C)(C)N(C)C >> C=N[N-]C(C)(C)[NH+](C)C  36.4 ± 0.6  43.4 ± 0.6
C=NNC(C)(C)N(C)C >> C=C(C)N(C)C.CN=N  20.1 ± 0.6  59.2 ± 0.7
C=NNC(C)(C)N(C)C >> C#N.CC(C)=N.CNC  0.6 ± 0.7  63.0 ± 0.7
C=NNC(C)(C)N(C)C >> C/N=N/C(C)(C)N(C)C  -0.1 ± 0.6  65.1 ± 0.6
C=NNC(C)(C)N(C)C >> C=[NH+][N-]C(C)(C)N(C)C  17.0 ± 0.6  71.9 ± 0.7
C=NC(=O)N=O.COC1(C)CN1 >> C=N[C@](O)(N=O)N1C[C@@]1(C)OC  -16.0 ± 2.2  27.4 ± 2.2
C=NC(=O)N=O.COC1(C)CN1 >> COC1(CC/N=C(\O)N=O)CN1  -24.4 ± 2.2  44.5 ± 2.2
C=NC(=O)N=O.COC1(C)CN1 >> C/N=C(/N=O)OCC1(OC)CN1  -6.8 ± 2.2  59.4 ± 2.2
C[C@]1(O)O[C@H](N)[C@H]1P >> CC(=O)O.N/C=C/P  -7.8 ± 0.6  36.3 ± 0.6
C[C@]1(O)O[C@H](N)[C@H]1P >> CC(=O)[C@H](P)[C@@H](N)O  -14.3 ± 0.6  43.0 ± 0.6
C=NC(/C=C\N)O[SiH2]NC >> C=N/C=C/C=N.CN[SiH2]O  12.0 ± 0.7  35.7 ± 0.7
C=C(C)CC(C)C(=N)N >> C[C@H]1CNC(=N)[C@H](C)C1  -12.1 ± 0.6  61.8 ± 0.6
C=C(C)CC(C)C(=N)N >> CC1=C(N)NCC(C)C1  -6.7 ± 0.6  72.1 ± 0.7
C=C(C)CC(C)C(=N)N >> C=C(C)CCC.N=C=N  22.3 ± 0.6  98.0 ± 0.6
C=C=C1CC(F)N1C >> C=NC(F)CC#CC  -9.9 ± 0.6  49.5 ± 0.6
C=C=C1CC(F)N1C >> C=C1/C(=N\C)CC1F  -13.9 ± 0.6  56.0 ± 2.1
C=C(C)C(Cl)OB(C)C >> C=C(C)C(=O)Cl.CBC  45.7 ± 0.6  53.7 ± 0.6
C=C(C)C(Cl)OB(C)C >> CB1CC(C)(C)C(Cl)O1  -18.2 ± 0.6  67.3 ± 2.1
C=C(C)C(Cl)OB(C)C >> CB(C)O[C@]1(C)C[C@H]1Cl  9.7 ± 0.6  83.1 ± 2.1
C=C(C)C(Cl)OB(C)C >> CB1CC[C@H](C)[C@@H](Cl)O1  -17.6 ± 0.6  106.1 ± 0.6
C=C(C)C(Cl)OB(C)C >> C#CC.CB(C)OCCl  39.1 ± 0.6  116.5 ± 2.1